Computed reactant, transition state and product (gas phase, electronic energies; ±6 kJ/mol)

C[C@@]12C[C@@H](OC1=C=S)O2 → C/C(CC=O)=C(/[O-])C#[S+]

15
reactant, positions in Å
C -0.5 -0.9 1.4
C -0.1 -0.2 0.1
C -1.1 0.5 -0.8
C -0.1 0.0 -1.8
O 1.1 0.8 -1.4
C 1.1 0.6 -0.1
C 1.9 1.1 0.8
S 2.9 1.6 1.9
O 0.1 -1.2 -1.0
H -0.6 -0.1 2.2
H 0.4 -1.5 1.8
H -1.4 -1.5 1.4
H -1.3 1.6 -0.7
H -2.1 -0.0 -0.9
H -0.1 -0.1 -2.9

15
transition state, 101 kJ/mol above the reactant
C -1.1 -0.4 1.2
C -0.2 0.0 0.1
C -0.6 0.3 -1.3
C 0.6 -0.4 -1.8
O 1.7 0.6 -0.9
C 1.1 0.5 0.3
C 1.7 0.8 1.5
S 2.3 1.2 2.8
O 0.6 -1.5 -1.2
H -2.0 0.3 1.3
H -1.5 -1.4 1.0
H -0.6 -0.4 2.2
H -0.8 1.3 -1.5
H -1.5 -0.3 -1.6
H 1.1 -0.3 -2.8

15
product, +5 kJ/mol relative to the reactant
C -1.1 -0.2 1.3
C -0.2 0.2 0.2
C -0.6 0.1 -1.3
C 0.4 -0.8 -2.0
O 1.9 1.0 -0.6
C 1.1 0.7 0.3
C 1.6 0.8 1.7
S 2.3 1.1 3.0
O 0.5 -2.0 -1.7
H -2.1 0.3 1.2
H -1.3 -1.3 1.2
H -0.7 -0.1 2.2
H -0.6 1.1 -1.7
H -1.6 -0.3 -1.4
H 0.9 -0.3 -2.9

Changing bonds at start, saddle and product (Å; atoms numbered as listed): C2-O9 1.48, 2.23, 2.97; C4-O5 1.45, 1.67, 2.83